Calculated reactions, lowest barriers found (gas phase, electronic energies; products apart; machine-learned potential)

O[C@@H]1NSC[C@@]12CO2

| product | reaction energy (kcal/mol) | barrier (kcal/mol) |
|---|---|---|
| NSCC1(C=O)CO1 | 6.3 ± 0.6 | 46.9 ± 0.6 |
| C1=NSCC12CO2.O | 7.2 ± 0.6 | 59.4 ± 0.6 |
| O=C[C@H]1CSN[C@H]1O | -19.3 ± 0.6 | 64.2 ± 2.1 |
| OCC1=CSNC1O | -10.6 ± 0.6 | 64.5 ± 0.6 |